Computed reactions and their energies (gas phase, no zero-point energy; reactants and products apart; closed-shell steps only; ±0.5 kcal/mol)

**C=C=C(F)C1CC1**

| product | reaction energy (kcal/mol) | kind |
|---|---|---|
| C=C1CCC=C1F | -41.6 | [1,3] shift of a group |
| C=C/C=C(/F)C=C | -27.2 |  |
| C=C=C(F)CC=C | -4.7 |  |
| C#C/C(F)=C/CC | -8.8 |  |
| C=C=C=C1CC1.F | 27.4 | loss of hydrogen fluoride |
| C=C=CC1(F)CC1 | -1.4 |  |

* * *

**C1SN=C2SC12.CC(O)O**

| product | reaction energy (kcal/mol) | kind |
|---|---|---|
| C[C@H](O)OC1=NSC[C@@H]1S | -57.7 |  |

* * *

**O=C1O[C@]2(Cl)C[C@H]1S2**

| product | reaction energy (kcal/mol) | kind |
|---|---|---|
| O=C(Cl)CC1SC1=O | -5.7 |  |

* * *

**N=C1[C@H]2CC[C@H](O)[C@@H]1CC2**

| product | reaction energy (kcal/mol) | kind |
|---|---|---|
| C=C[C@H](O)[C@@H]1CCC=C1N | 18.8 |  |
| N=C1CCCC1CCC=O | 7.0 |  |
| N#C[C@@H]1CCC[C@@H](O)CC1 | 1.1 |  |